Lowest calculated barriers found (gas phase, no zero-point energy; closed-shell steps only; ±0.6 kcal/mol)

product, barrier, reaction energy (kcal/mol)

# C=C=N/C=C(/C)CO
C=C=N[C@@H]1[C@@H](C)[C@H]1O	69.3	+10.3